Loss of methane, calculated (gas phase, electronic energies; products apart; closed-shell steps only; machine-learned potential)

reaction energy, barrier in kcal/mol
CN/N=C(\S)C(C)=O → C.CC(=O)C(=S)N=N: +31.4 ± 0.6, 76.7 ± 0.6
CC/C(F)=C1\COCCO1 → C.C=C(F)C1=COCCO1: +10.8 ± 0.7, 80.9 ± 2.1
CS/C(C)=C(\Br)C(C)F → C.C=C(SC)/C(Br)=C/F: +22.9 ± 0.6, 84.2 ± 0.6
CP[C@@H](C)[C@@H]1C[C@@H]1C → C.C/P=C\[C@@H]1C[C@@H]1C: +17.9 ± 0.6, 86.9 ± 2.1
CCC(C)C[SiH2]S → C.CC/C=C/[SiH2]S: +18.5 ± 0.5, 91.9 ± 2.1
COC(C)(CF)C(C)=N → C.COC(C)(C#N)CF: +7.2 ± 0.6, 93.3 ± 2.1
CC(=N)OCC1CC1 → C.N#COCC1CC1: +24.4 ± 0.6, 106.3 ± 0.6
CC(=N)OCCF → C.N#COCCF: +27.4 ± 0.5, 107.1 ± 0.5
CC#CCOC(C)=N → C.CC#CCOC#N: +26.1 ± 0.6, 107.3 ± 0.6
CC(=N)OCCl → C.N#COCCl: +28.8 ± 0.4, 109.8 ± 0.4